Computed reactions and their energies (gas phase, electronic energies; reactants and products apart; closed-shell steps only)

# C=C(O)C[SiH3].ClC1(Br)C=CC1

| product | reaction energy (eV) | kind |
|---|---|---|
| O=C(C[SiH3])C[C@H]1C[C@@](Cl)(Br)C1 | -1.81 ± 0.03 | addition |
| O=C(C[SiH3])C[C@@H]1CC[C@@]1(Cl)Br | -1.82 ± 0.03 | addition |
| O/C(=C/[SiH3])C[C@H]1C[C@](Cl)(Br)C1 | -1.39 ± 0.03 | addition |
| O/C(=C\[SiH3])C[C@@H]1CC[C@]1(Cl)Br | -1.47 ± 0.03 | addition |
| O[C@@H](C[SiH3])C[C@@H]1C=C[C@]1(Cl)Br | -0.88 ± 0.03 | addition |
| C[C@@](O)(C[SiH3])[C@H]1C=C[C@]1(Cl)Br | -0.99 ± 0.03 | addition |
| C=C(O)C[SiH2][C@H]1C[C@](Cl)(Br)C1 | -1.61 ± 0.03 | addition |
| C=C(C[SiH3])O[C@@H]1CC[C@@]1(Cl)Br | -0.95 ± 0.03 | addition |

---

# C=C(C#N)CP.C[C@@H]1[C@H](C)[C@H]1N

| product | reaction energy (eV) | kind |
|---|---|---|
| C=C(CP)C(=N)N[C@H]1[C@H](C)[C@@H]1C | -0.59 ± 0.04 | addition |

---

# C=C(CC[SiH3])OC

| product | reaction energy (eV) | kind |
|---|---|---|
| COC1CC[SiH2]C1 | -0.78 ± 0.02 |  |
| C=CCC[SiH2]OC | -1.31 ± 0.02 |  |
| C.C=C1CC[SiH2]O1 | -1.50 ± 0.02 | loss of methane |
| C#CCC[SiH3].CO | +1.55 ± 0.02 | loss of methanol |
| C=C=CC[SiH3].CO | +1.47 ± 0.02 | loss of methanol |
| C=C(O)CC[SiH2]C | -0.84 ± 0.02 |  |

---

# CSC(=S)CC(=C=S)N=O

| product | reaction energy (eV) | kind |
|---|---|---|
| CSC12CC(=NO1)C(=S)S2 | +0.94 ± 0.03 |  |
| CS/C([S-])=C\C(C#[S+])=N/O | +1.19 ± 0.09 | [1,4] hydrogen shift |
| CS/C(S)=C\C(=C=S)N=O | +0.44 ± 0.03 | [1,3] hydrogen shift |

---

# O=CC1CNO1

| product | reaction energy (eV) | kind |
|---|---|---|
| O=[NH+]C/C=C\[O-] | +0.58 ± 0.02 | ring opening |
| C=N.O=CC=O | -1.16 ± 0.02 | retro-[2+2] cycloaddition |
| O/C=C1\CNO1 | +0.37 ± 0.02 | [1,3] hydrogen shift |
| N=CC(O)C=O | -2.24 ± 0.02 |  |